Calculated relative energies of isomers, kcal/mol (electronic energies, gas phase; best shapes found)

isomer,energy
CC(=O)NC1=CCCC1,0.0
CC(=O)N=C1CCCC1,4.2 ± 0.6
C/C(O)=N\C1=CCCC1,11.4 ± 0.6
C=C(O)NC1=CCCC1,25.2 ± 0.6
CCCC=C=NC(C)=O,32.2 ± 0.6

isomer,energy
OB1O[C@H]2CC[C@@H]1C2,0.0
OB(O)C1C=CCC1,2.6 ± 0.6
C=CC(C=C)B(O)O,19.6 ± 0.6

isomer,energy
C/C=C1\C=CCC1C#N,0.0
C=CC1=CCCC1C#N,1.1 ± 0.6
N#C[C@H]1CC[C@H]2CC=C21,24.3 ± 0.6
C/C=C1/[C@H](C#N)[C@@H]2C[C@H]12,32.6 ± 0.6

isomer,energy
OB(O)C1=CCCC1,0.0
C=C/C(=C\C)B(O)O,15.5 ± 0.6
C=C(/C=C\C)B(O)O,17.1 ± 0.6
C=CC(C=C)B(O)O,21.3 ± 0.6

isomer,energy
CCC1OO1,0.0
C/C=C/OO,2.8 ± 0.2
C/C=C\OO,3.1 ± 0.2
C=COOC,10.0 ± 0.2
OOC1CC1,11.3 ± 0.2
CC/C=[O+]\[O-],22.9 ± 0.2

isomer,energy
O=C[C@]12C=CC=C[C@H]1O2,0.0
[O-]/[O+]=C\c1ccccc1,46.2 ± 0.4
C1=CC2=COOC2C=C1,47.5 ± 0.4

isomer,energy
O=C1CN[SiH2]1,0.0
O[SiH2]N1[C]C1,15.0 ± 0.4
O=CCN=[SiH2],23.9 ± 0.4
OC12CN1[SiH2]2,38.6 ± 0.4
C=NC(O)=[SiH2],42.5 ± 0.4

isomer,energy
CC1(Cl)CNOC1,0.0
C[C@H]1CON[C@H]1Cl,0.3 ± 0.5
ClCC1CNOC1,2.5 ± 0.5

isomer,energy
C/N=C(\Cl)CBr,0.0
C=NC(C)(Cl)Br,6.4 ± 0.4
C/N=C(/Br)CCl,7.5 ± 0.4
CN1CC1(Cl)Br,26.7 ± 0.4
C=C(Br)N(C)Cl,35.5 ± 0.4

isomer,energy
O=CSC(O)CBr,0.0
O[C@H]1CO[C@@H](Br)S1,5.9 ± 0.5
O=CCOC(S)Br,19.0 ± 0.5
O/C=C\OC(S)Br,25.8 ± 0.5